[1,3] hydrogen shift: 6 computed examples (gas phase, electronic energies; closed-shell steps only; from a machine-learned potential)

(barrier, reaction energy; kcal/mol)
O=C1CC(Cl)=C(Br)C1Cl | OC1=CC(Cl)=C(Br)C1Cl | 76 ± 1 | 10 ± 1
C/C=C(/NO)NC(=C=O)CC | CCC(=C=O)/N=C(/CC)NO | 59 ± 1 | -11 ± 1
CC(=C=NS)C#CO | C/C(C#CO)=C/N=S | 52 ± 1 | -1 ± 2
CC/C(S)=C(F)\C(O)=C/O | CC/C(S)=C(/F)C(=O)CO | 57 ± 1 | -14 ± 1
CO[C@H]1N=C(O)C(=O)C[C@@H]1O | CO[C@H]1N=C(O)C(O)=C[C@@H]1O | 74 ± 1 | 6 ± 1
CC1(C(=[NH2+])O)CO1 | CC1(C([NH3+])=O)CO1 | 60 ± 1 | 16 ± 1